Lowest calculated barriers found (gas phase, no zero-point energy; products apart; from a machine-learned potential, ±0.6 kcal/mol)

From COC1(C)CCSN1

| product | barrier (kcal/mol) | reaction energy (kcal/mol) | kind |
|---|---|---|---|
| CC1=NSCC1.CO | 51 | 8 | loss of methanol |
| CC1=CCSN1.CO | 61 | 20 | loss of methanol |
| COC(C)(N)CC=S | 73 | 6 |  |
| CO/C(C)=C/CSN | 76 | 14 |  |
| C=CC(C)(NS)OC | 86 | 22 |  |